Calculated barriers for different R in [R]CC(=S)Br ([1,3] hydrogen shift) (gas phase, electronic energies; closed-shell steps only; lowest routes found; ±0.5 kcal/mol)

R = tert-butyl: CC(C)(C)CC(=S)Br → CC(C)(C)/C=C(\S)Br

barrier, reaction energy (kcal/mol)
- methylsulfonyl  52  4
- silyl  56  7
- methylsulfinyl  57  4
- H  62  9
- tert-butyl  64  8